Easiest reactions found, calculated (electronic energies, gas phase; reactants and products apart; closed-shell steps only; machine-learned potential)

Reactant: FC1=CNCN1.O=C(O)C1=NC1
Product: O=C(O[C@@H]1NCN[C@H]1F)C1=NC1
Reaction energy: -27.6 ± 0.8 kcal/mol
Barrier: 15.3 ± 0.8 kcal/mol

* * *

Reactant: N[C@@]1(S)C[C@@H](CS)C=N1
Product: [NH3+][C@@]1([S-])C[C@@H](CS)C=N1
Reaction energy: 20.2 ± 0.6 kcal/mol
Barrier: 31.9 ± 0.6 kcal/mol

Reactant: N[C@@]1(S)C[C@@H](CS)C=N1
Product: N[C@@]1([S-])C[C@@H](CS)C=[NH+]1
Reaction energy: 18.4 ± 0.6 kcal/mol
Barrier: 33.0 ± 0.6 kcal/mol

Reactant: N[C@@]1(S)C[C@@H](CS)C=N1
Product: N=C1CC(CS)C=N1.S
Reaction energy: 12.2 ± 0.6 kcal/mol
Barrier: 38.0 ± 0.7 kcal/mol

* * *

Reactant: C=CC(Br)(CC)C(=C)CCN
Product: C=CC(Br)(CC)C(=C)C.C=N
Reaction energy: 20.1 ± 0.8 kcal/mol
Barrier: 50.4 ± 0.8 kcal/mol

Reactant: C=CC(Br)(CC)C(=C)CCN
Product: C=C1CCNCCC1(Br)CC
Reaction energy: -14.2 ± 0.8 kcal/mol
Barrier: 56.1 ± 0.8 kcal/mol

Reactant: C=CC(Br)(CC)C(=C)CCN
Product: CC[C@@]1(Br)/C(=C\CN)C[C@@H]1C
Reaction energy: -3.1 ± 0.8 kcal/mol
Barrier: 64.4 ± 2.1 kcal/mol

Reactant: C=CC(Br)(CC)C(=C)CCN
Product: C#C.CC/C(Br)=C(\C)CCN
Reaction energy: 35.8 ± 0.8 kcal/mol
Barrier: 68.7 ± 0.8 kcal/mol

Reactant: C=CC(Br)(CC)C(=C)CCN
Product: C=C1[C@@H](CN)CC[C@]1(Br)CC
Reaction energy: -21.7 ± 0.8 kcal/mol
Barrier: 71.9 ± 2.1 kcal/mol

* * *

Reactant: CN[C@@H](C)[C@H](SC)C1=CC1
Product: CSC1[C-]2CC2[NH+](C)C1C
Reaction energy: 28.3 ± 0.7 kcal/mol
Barrier: 37.4 ± 0.7 kcal/mol

Reactant: CN[C@@H](C)[C@H](SC)C1=CC1
Product: C=S.CNC(C)C=C1CC1
Reaction energy: 13.2 ± 0.7 kcal/mol
Barrier: 40.1 ± 0.7 kcal/mol

Reactant: CN[C@@H](C)[C@H](SC)C1=CC1
Product: C/C=N\C.CSC=C1CC1
Reaction energy: 4.4 ± 0.7 kcal/mol
Barrier: 46.8 ± 0.7 kcal/mol

* * *

Reactant: C/C=C(\C)NC1(OC)NO1
Product: C/C=C(\C)N/C(=N/O)OC
Reaction energy: -12.5 ± 0.7 kcal/mol
Barrier: 54.1 ± 0.8 kcal/mol

* * *

Reactant: CON1OC(Cl)=C1OP
Product: CO/N=C(\OP)C(=O)Cl
Reaction energy: -71.0 ± 0.6 kcal/mol
Barrier: 2.9 ± 0.6 kcal/mol

Reactant: CON1OC(Cl)=C1OP
Product: COC1(Cl)ON=C1OP
Reaction energy: -48.9 ± 0.6 kcal/mol
Barrier: 41.2 ± 2.1 kcal/mol

* * *

Reactant: NC(O)(NO)C(=C=O)C=O
Product: N/C(O)=N/O.O=C=C=CO
Reaction energy: 23.4 ± 0.7 kcal/mol
Barrier: 26.5 ± 0.7 kcal/mol

Reactant: NC(O)(NO)C(=C=O)C=O
Product: N/C(=N/O)C(=C=O)C=O.O
Reaction energy: -0.9 ± 0.7 kcal/mol
Barrier: 43.2 ± 0.7 kcal/mol

* * *

Reactant: CO/C=N\C(C)C(=O)F
Product: CO[C@@H]1N=C(C)[C@@H](F)O1
Reaction energy: 4.5 ± 0.6 kcal/mol
Barrier: 61.2 ± 0.6 kcal/mol

Reactant: CO/C=N\C(C)C(=O)F
Product: CO/C=N\C(C)=C=O.F
Reaction energy: 31.7 ± 0.6 kcal/mol
Barrier: 62.3 ± 0.6 kcal/mol

Reactant: CO/C=N\C(C)C(=O)F
Product: CO[C@@H]1N=C[C@](C)(F)O1
Reaction energy: 5.6 ± 0.6 kcal/mol
Barrier: 72.4 ± 0.6 kcal/mol

Reactant: CO/C=N\C(C)C(=O)F
Product: C.C/C(=N\C=O)C(=O)F
Reaction energy: 3.6 ± 0.6 kcal/mol
Barrier: 73.2 ± 0.7 kcal/mol

Reactant: CO/C=N\C(C)C(=O)F
Product: CO.[C-]#[N+]C(C)C(=O)F
Reaction energy: 27.1 ± 0.6 kcal/mol
Barrier: 73.6 ± 0.6 kcal/mol

Reactant: CO/C=N\C(C)C(=O)F
Product: CO/C=[NH+]\C(C)=C(/[O-])F
Reaction energy: 22.4 ± 0.6 kcal/mol
Barrier: 77.3 ± 0.6 kcal/mol

Reactant: CO/C=N\C(C)C(=O)F
Product: CO/C=N\C(C)=C(\O)F
Reaction energy: 25.3 ± 0.7 kcal/mol
Barrier: 80.0 ± 0.6 kcal/mol

* * *

Reactant: O[C@@H]1PO[C@@]1(Cl)CF
Product: O=CC(Cl)(CF)OP
Reaction energy: 1.5 ± 0.6 kcal/mol
Barrier: 55.4 ± 2.1 kcal/mol

Reactant: O[C@@H]1PO[C@@]1(Cl)CF
Product: O=CPOC(Cl)CF
Reaction energy: -0.4 ± 0.6 kcal/mol
Barrier: 86.9 ± 0.6 kcal/mol

* * *

Reactant: CC=C=NSCC(C)S
Product: CC(S)C=S.CCC#N
Reaction energy: -13.5 ± 0.6 kcal/mol
Barrier: 23.9 ± 0.7 kcal/mol

Reactant: CC=C=NSCC(C)S
Product: C/C=C1\N=[SH]CC(C)S1
Reaction energy: 10.4 ± 0.6 kcal/mol
Barrier: 30.2 ± 0.7 kcal/mol

Reactant: CC=C=NSCC(C)S
Product: C=C(C)S.CC=C=NS
Reaction energy: 24.7 ± 0.6 kcal/mol
Barrier: 64.8 ± 0.6 kcal/mol

Reactant: CC=C=NSCC(C)S
Product: C=CCSN=C=CC.S
Reaction energy: 23.6 ± 0.6 kcal/mol
Barrier: 73.6 ± 0.7 kcal/mol

Reactant: CC=C=NSCC(C)S
Product: CC=C=NSC.CC=S
Reaction energy: 23.5 ± 0.6 kcal/mol
Barrier: 80.9 ± 0.6 kcal/mol

Reactant: CC=C=NSCC(C)S
Product: C.CC=C=NSCC=S
Reaction energy: 21.5 ± 0.6 kcal/mol
Barrier: 90.2 ± 2.1 kcal/mol

* * *

Reactant: N=CC1(O)CCC1
Product: CCCC(O)=C=N
Reaction energy: 12.6 ± 0.5 kcal/mol
Barrier: 57.0 ± 2.1 kcal/mol

Reactant: N=CC1(O)CCC1
Product: NC1OC12CCC2
Reaction energy: 13.8 ± 0.5 kcal/mol
Barrier: 71.8 ± 0.5 kcal/mol

Reactant: N=CC1(O)CCC1
Product: CCCC(=O)C=N
Reaction energy: -12.3 ± 0.5 kcal/mol
Barrier: 77.8 ± 0.5 kcal/mol

Reactant: N=CC1(O)CCC1
Product: N=C=C1CCC1.O
Reaction energy: 27.6 ± 0.5 kcal/mol
Barrier: 92.4 ± 0.5 kcal/mol

* * *

Reactant: O=C(O)CCN=C=[NH+][B-](F)(F)F
Product: O=C1CC[NH+]=C(N[B-](F)(F)F)O1
Reaction energy: -24.1 ± 0.8 kcal/mol
Barrier: 53.5 ± 0.8 kcal/mol

Reactant: O=C(O)CCN=C=[NH+][B-](F)(F)F
Product: OC1CC=N/C(=[NH+]\[B-](F)(F)F)O1
Reaction energy: 6.2 ± 0.8 kcal/mol
Barrier: 66.9 ± 0.8 kcal/mol

Reactant: O=C(O)CCN=C=[NH+][B-](F)(F)F
Product: O.O=C=CCN=C=[NH+][B-](F)(F)F
Reaction energy: 40.6 ± 0.8 kcal/mol
Barrier: 80.1 ± 0.8 kcal/mol